Loss of hydrogen cyanide: 6 computed examples (gas phase, no zero-point energy; closed-shell steps only)

(barrier; kJ/mol)
COc1ccc(/C=C/C=N)cc1 | C#N.C=Cc1ccc(OC)cc1 | 437 ± 4
C/C(SSCF)=C(\Br)CC=N | C#N.C=C(Br)C(C)SSCF | 190 ± 3
C/C=C/C=N | C#N.C=CC | 459 ± 2
C#CC(C)(N)C(=O)C#N | C#CC1(C)NC1=O.C#N | 331 ± 3
N=C/C=C/F | C#N.C=CF | 432 ± 2
N#C/C=C/C=N | C#N.C=CC#N | 458 ± 2